Loss of chloride, calculated (gas phase, no zero-point energy; products in contact; closed-shell steps only; ±0.6 kcal/mol)

(reaction energy; kcal/mol)
CCC1(C)OCCN(Cl)S1 | CCC1(C)OCC[N+]1=S.[Cl-] | 9.5
CN(Cl)C1=CC1O | CN=C=CC=[OH+].[Cl-] | -53.8
CSC(N)(Cl)C1CSC1 | C[SH+]C(=N)C1CSC1.[Cl-] | 40.9
C[C@@H]1NCC[C@@H](Cl)[C@@H]1P | C[C@@H]1[NH2+]CC=C[C@@H]1P.[Cl-] | 9.0
CC[C@@H](Cl)[C@@](C)(O)NC | CCC1[NH+](C)C1(C)O.[Cl-] | 15.9